Substituent effects on [R]c1ccccc1 with borane (addition), computed (electronic energies, gas phase; relative to separate molecules; lowest routes found; from a machine-learned potential, ±0.03 eV)

R = 2-furyl: B.c1ccc(-c2ccco2)cc1 → BC1C=CCC(c2ccco2)=C1

| R | barrier (eV) | reaction energy (eV) |
|---|---|---|
| dimethylphosphino | 1.54 | 0.04 |
| propargyl | 1.64 | -0.04 |
| 2-furyl | 1.64 | -0.08 |
| 4-aminophenyl | 1.66 | 0.11 |
| H | 1.67 | 0.04 |
| amino | 1.74 | 0.04 |